Calculated reactions (electronic energies, gas phase; relative to separate molecules)

Start: C1=CNN1
  N=CC=N   barrier 104 ± 2 kJ/mol  (ring opening)
  C1=[NH+][N-]C1   barrier 182 ± 1 kJ/mol  ([1,2] hydrogen shift)
  [C]1CNN1   barrier 251 ± 1 kJ/mol  ([1,2] hydrogen shift)
Start: C/C=C(\CC)C(F)(Cl)CC
  C/C=C(F)/C(=C/C)CC.Cl   barrier 189 ± 3 kJ/mol  (loss of hydrogen chloride)
  C/C=C(Cl)/C(=C/C)CC.F   barrier 249 ± 3 kJ/mol  (loss of hydrogen fluoride)
  CC/C(Cl)=C(/CC)C(C)F   barrier 257 ± 3 kJ/mol  ([1,3] shift of a group)
  C=C.CCC(CC)=C(F)Cl   barrier 273 ± 3 kJ/mol  (loss of ethylene)
  C/C=C(\F)C(Cl)(CC)CC   barrier 319 ± 3 kJ/mol
  C.C=CC(=C)C(F)(Cl)CC   barrier 339 ± 9 kJ/mol  (loss of methane)
Start: C/C=N\C=C\C.O=C=C=NO
  C/C=C/N1C(=O)/C(=N/O)C1C   barrier 43 ± 4 kJ/mol  ([2+2] cycloaddition)
  C/C=C/N1C(=O)/C(=N\O)C1C   barrier 59 ± 3 kJ/mol  ([2+2] cycloaddition)
  C/C=N\[C@H]1C(=O)/C(=N/O)[C@@H]1C   barrier 65 ± 4 kJ/mol  ([2+2] cycloaddition)